Isomers, calculated energies in kcal/mol (gas phase, no zero-point energy; best shapes found; ±0.6 kcal/mol)

FC(F)(F)O/C=C\CBr  0.0
C=CC(Br)OC(F)(F)F  2.8
FC(F)(F)OC[C-]1C[Br+]1  67.5

CC1=CCC=C1C(C)O  0.0
CC1=C(C(C)O)CC=C1  0.2
CC1=C(C(C)O)C=CC1  0.4
C[C@H]1O[C@@]2(C)CCC=C12  26.3

CN=C=C(Cl)C#CCl  0.0
ClC=C=C(Cl)C1=NC1  1.9
ClC#C/C(Cl)=C1\CN1  9.5
ClC(Cl)=C=C=C1CN1  15.0
ClC#C[C@]1(Cl)[C@@H]2CN21  18.6
ClC=C=C(Cl)C1=CN1  36.4

C#C/C(C)=C(/C=C)CO  0.0
C=C=C(C)C1=COC1C  7.9
C#C/C(C)=C1\COC1C  9.2
C=C=C(C)[C@]12CO[C@H]1C2  23.4